[1,3] hydrogen shift: 6 computed examples (electronic energies, gas phase; closed-shell steps only; ±0.02 eV)

barrier, reaction energy in eV
NC1=C=NSN1 | N=c1cns[nH]1 | 1.35 | -1.53
C#CCCC(N)=S | C#CCCC(=N)S | 1.71 | +0.53
NC(=O)CC(N)=S | N=C(O)CC(N)=S | 2.04 | +0.62
CO/C(C)=C(\P)S | CO/C(C)=C(\[PH-])[SH2+] | 2.83 | +2.78
C=C(O)C(=O)C(C)Cl | CC(=O)C(=O)C(C)Cl | 2.94 | -0.21
CO/N=C/[C@@H](C)[C@H](C)Cl | CON/C=C(\C)C(C)Cl | 3.08 | +0.49